Reactions found by calculation (gas phase, electronic energies; reactants and products apart; ±0.6 kcal/mol)

reactant: COC(/C=[CH:1]/OC)=[O:2].[ClH:3]
product: CO/C(=C/[CH:1](OC)[Cl:3])[OH:2]
bonds: broken Cl3-H4; formed C1-Cl3, O2-H4
barrier: 13 kcal/mol
reaction energy: 9 kcal/mol

reactant: CO/C=C/[C:1](OC)=[O:2].[ClH:3]
product: CO/C=C/[C:1](OC)([OH:2])[Cl:3]
bonds: broken Cl3-H4; formed C1-Cl3, O2-H4
barrier: 22 kcal/mol
reaction energy: 12 kcal/mol

reactant: COC(=O)/[CH:2]=[CH:1]/OC.[ClH:3]
product: COC(=O)[CH2:2][CH:1](OC)[Cl:3]
bonds: broken Cl3-H4; formed C1-Cl3, C2-H4
barrier: 26 kcal/mol
reaction energy: -16 kcal/mol

reactant: CO/C=C/[C:1](=O)[O:2]C.[ClH:3]
product: CO/C=C/[C:1](=O)[Cl:3].C[OH:2]
bonds: broken C1-O2, Cl3-H4; formed C1-Cl3, O2-H4
barrier: 30 kcal/mol
reaction energy: 12 kcal/mol

reactant: CO/C=C/C(=O)[O:1][CH3:2].[ClH:3]
product: CO/C=C/C(=O)[OH:1].[CH3:2][Cl:3]
bonds: broken O1-C2, Cl3-H4; formed O1-H4, C2-Cl3
barrier: 60 kcal/mol
reaction energy: -5 kcal/mol